Computed reactions and their energies (electronic energies, gas phase; reactants and products apart; closed-shell steps only; machine-learned potential, ±2 kJ/mol)

Start: C/C=C(/CCl)C(=O)PNN

| product | reaction energy (kJ/mol) | kind |
|---|---|---|
| CC1[NH2+]NPC([O-])=C1CCl | 102 | ring closure (ring of 6) |
| CC1C(CCl)=C([O-])P[NH+]1N | 69 | ring closure (ring of 5) |

* * *

Start: C#C[SiH3].C=C1OC1CF

| product | reaction energy (kJ/mol) | kind |
|---|---|---|
| O=C1CC([SiH3])=CC1CF | -346 |  |

* * *

Start: ClC1=CNOC1

| product | reaction energy (kJ/mol) | kind |
|---|---|---|
| N=CC(Cl)C=O | -163 |  |

* * *

Start: CC1=C=NOCC(Cl)O1

| product | reaction energy (kJ/mol) | kind |
|---|---|---|
| C[C@H](C#N)O[C@H](Cl)C=O | -288 |  |

* * *

Start: CCCOC[SiH](C)C

| product | reaction energy (kJ/mol) | kind |
|---|---|---|
| CCCO[Si](C)(C)C | -201 |  |
| CCCO[SiH](C)CC | -141 |  |

* * *

Start: O=COCc1ccco1

| product | reaction energy (kJ/mol) | kind |
|---|---|---|
| C=C1OC=CC1OC=O | 65 | [3,3] sigmatropic shift |
| C=C1CC=CO1.O=C=O | -15 | loss of carbon dioxide |
| O=CO/C=C1\CC=CO1 | 77 |  |
| O=C1OCC12C=CCO2 | 71 |  |
| O=CO/C=C1/C=CCO1 | 67 | [1,5] hydrogen shift |

* * *

Start: C1=NC2=C(C1)C2.CCN

| product | reaction energy (kJ/mol) | kind |
|---|---|---|
| C[C@H](N)[C@]12CCN=C1C2 | -167 | addition |

* * *

Start: B[C@H]1C=CC[C@@H]1[SiH3]

| product | reaction energy (kJ/mol) | kind |
|---|---|---|
| B[C@@H]1C=C[C@@H]([SiH3])C1 | -4 | [1,3] shift of a group |
| [SiH3][C@H]1CC[C@@H]2B[C@H]12 | 52 |  |
| B.[SiH3]C1C=CC=C1 | 99 |  |
| [SiH3]C1CBC=CC1 | -74 |  |
| BC1=CCC([SiH3])C1 | -27 |  |